Computed barriers and reaction energies (gas phase, no zero-point energy; products apart; ±3 kJ/mol)

N[C:1]#C[C@H:2]1CC[C@:3]1(F)[OH:4] → N[CH:1]=C=[CH:2]CC[C:3](F)=[O:4] (rearrangement): broken C2–C3, O4–H5; formed C1–H5; reaction energy -96 kJ/mol, activation energy 191 kJ/mol

NC#C[C@H]1CC[C@@:1]1([OH:2])[F:3] → NC#CC1CC[C:1]1=[O:2].[FH:3] (loss of hydrogen fluoride): broken C1–F3, O2–H4; formed F3–H4; reaction energy 36 kJ/mol, activation energy 193 kJ/mol

NC#C[C@H:1]1CC[C@:2]1(F)[OH:3] → NC#C[CH2:1]CC[C:2](F)=[O:3] (rearrangement): broken C1–C2, O3–H4; formed C1–H4; reaction energy -95 kJ/mol, activation energy 297 kJ/mol

NC#C[C@@H]1C[CH2:1][C@@:2]1(F)[OH:3] → NC#CC(C[CH3:1])[C:2](F)=[O:3] (rearrangement): broken C1–C2, O3–H4; formed C1–H4; reaction energy -83 kJ/mol, activation energy 309 kJ/mol